Computed reactions, easiest found (gas phase, no zero-point energy; products apart)

Reactions of C[C@@]1(Cl)C[C@](C)(N)N=N1

| product | barrier (kcal/mol) | reaction energy (kcal/mol) |
|---|---|---|
| C[C@@]1(Cl)C[C@]1(C)N.N#N | 34.0 ± 2.1 | -19.7 ± 0.6 |
| CC1=CC(C)(N)N=N1.Cl | 53.0 ± 0.7 | 17.2 ± 0.6 |
| CC(=N)CC(C)(Cl)N=N | 57.5 ± 0.6 | 18.7 ± 0.6 |
| C[C@@]1(Cl)C[C@]2(C)NN2N1 | 85.6 ± 0.6 | 31.9 ± 0.6 |